[R]CC(=O)C=[N+]=[N-] ([1,3] hydrogen shift): calculated barriers for 5 substituents R (electronic energies, gas phase; closed-shell steps only; lowest routes found; machine-learned potential, ±0.6 kcal/mol)

R = ethyl: CCCC(=O)C=[N+]=[N-] → CC/C=C(/O)C=[N+]=[N-]

R,barrier / kcal/mol,reaction energy / kcal/mol
formyl,53.0,5.9
methylsulfonyl,58.5,13.8
trifluoromethyl,61.0,15.3
chloro,63.6,16.3
ethyl,66.6,16.5